Loss of methanethiol, calculated (electronic energies, gas phase; products apart; closed-shell steps only)

reaction energy, barrier in kJ/mol
CCC(CSC)=C(C)C>>C=C(C)C(=C)CC.CS  88 ± 3  219 ± 3
C=C(CC(C)(C)F)SC>>C#CCC(C)(C)F.CS  154 ± 3  342 ± 3
N[C@H]1[C@@H]2CN1C[C@]2(O)CS>>CS.N[C@H]1[C@@H]2CN1CC2=O  56 ± 3  384 ± 3
C=C([C@H](C)Br)[C@@](S)(CC)SC>>C=C(C(=S)CC)C(C)Br.CS  65 ± 3  162 ± 3
C=N[C@H](C)[C@](Br)(CCl)SC>>C=NC(C)/C(Br)=C/Cl.CS  96 ± 3  308 ± 9
C=C=NN(C)SC>>C#C/N=N/C.CS  112 ± 2  266 ± 2
C=C(CC(C)(C)F)SC>>C=C=CC(C)(C)F.CS  157 ± 3  353 ± 3
CCC(CC)(CC)CS>>CC=C(CC)CC.CS  87 ± 3  453 ± 3